Computed reactions and their energies (electronic energies, gas phase; products apart; from a machine-learned potential, ±0.5 kcal/mol)

product, reaction energy (kcal/mol)

From C=C(C(C)S)C1CC1
C[C@@H]1S[C@@]1(C)C1CC1	-6.8
C=CC1CC1.CC=S	23.7
C=CC(=C)C1CC1.S	18.7  (loss of hydrogen sulfide)
From C/N=C(/CO)N=N
C=N/C(CO)=N\N	-6.4  ([1,5] hydrogen shift)
C=O.CN=C=NN	22.7  (loss of formaldehyde)
CN/C(=C/O)N=N	-2.5  ([1,3] hydrogen shift)